Calculated reaction energies (gas phase, electronic energies; reactants and products apart; closed-shell steps only; from a machine-learned potential)

C#N.C=C(C)CF

| product | reaction energy (kJ/mol) | kind |
|---|---|---|
| C/C(=C/F)CC=N | -42 ± 2 | addition |
| C=C(CF)CC=N | -29 ± 2 | addition |
| C=NCC(=C)CF | +2 ± 2 | addition |
| C=NC/C(C)=C\F | -6 ± 2 | addition |
| C=C(C)CC#N.F | -78 ± 2 |  |
| CC(CF)CC#N | -127 ± 2 | addition |

C#N.Cc1ccc(CF)cc1

| product | reaction energy (kJ/mol) | kind |
|---|---|---|
| C[C@]12C=C[C@](CF)(C=C1)C=N2 | +91 ± 4 | [4+2] cycloaddition |
| C[C@]12C=C[C@](CF)(C=C1)N=C2 | +88 ± 4 | [4+2] cycloaddition |
| CC1=CC(C#N)C(CF)=CC1 | +17 ± 3 | addition |

C#N.O=CCF

| product | reaction energy (kJ/mol) | kind |
|---|---|---|
| N=CO/C=C/F | +8 ± 2 | addition |
| [C-]#[N+]C(O)CF | 0 ± 2 | addition |
| C=NC(=O)CF | -51 ± 2 | addition |

C#N.N#CCF

| product | reaction energy (kJ/mol) | kind |
|---|---|---|
| N=CN=C=CF | +101 ± 2 | addition |
| C=NN=C=CF | +192 ± 2 | addition |
| FC1=NC=NC1 | -78 ± 2 |  |
| N#CC/N=C\F | -55 ± 2 |  |
| F/C=N\C1=NC1 | +104 ± 2 |  |

C#N.OCF

| product | reaction energy (kJ/mol) | kind |
|---|---|---|
| N=COCF | -53 ± 1 | addition |
| C=NOCF | +96 ± 2 | addition |
| O/C=N\CF | -67 ± 1 |  |
| O.[C-]#[N+]CF | +48 ± 1 |  |
| N#CCF.O | -31 ± 1 |  |

C#N.N#Cc1ccc(CF)cc1

| product | reaction energy (kJ/mol) | kind |
|---|---|---|
| N#CC1=C[C@@H]2N=C[C@H]1C=C2CF | +88 ± 4 | [4+2] cycloaddition |
| N#CC1=CC(C=N)/C(=C\F)C=C1 | +86 ± 4 | addition |
| FCC1=CC2N=CN=C=C2C=C1 | +243 ± 4 | [4+2] cycloaddition |

F.FCBr

| product | reaction energy (kJ/mol) | kind |
|---|---|---|
| Br.FCF | 0 ± 1 |  |
| FC(F)Br.[H][H] | +76 ± 1 |  |

F.FCCl

| product | reaction energy (kJ/mol) | kind |
|---|---|---|
| Cl.FCF | -4 ± 1 |  |
| FC(F)Cl.[H][H] | +71 ± 1 |  |